Calculated reactions, lowest barriers found (gas phase, electronic energies; products apart; closed-shell steps only; machine-learned potential, ±0.012 eV)

**C/C=C/CC(C)C**
  C=CC.C=CCC   activation energy 2.70 eV   ΔE = 1.16 eV
  C[C@@H]1CC[C@@H](C)C1   activation energy 4.54 eV   ΔE = -0.59 eV